Isomers, calculated energies in kcal/mol (gas phase, electronic energies; best shapes found; ±0.8 kcal/mol)

C/C=C1/C(=O)N1C < CC1C(=C=O)N1C < C=NC(C)C#CO < C=CN(C)C#CO
0, 10, 12, 22

C/C=C(\O)CC(OC)B(C)O < CC1[B-](C)(C)[O+]=CCC1(O)O < CO[C@@H](C)B(C)[C@@H](C)C(=O)O < CCB(C)C(CC(=O)O)OC < CO[C@H]1CC(O)(O)[C@H](C)B1C
0, 12, 15, 18, 26